Calculated reactions and barriers (electronic energies, gas phase; relative to the pair in contact; products in contact; closed-shell steps only)

reactant: C#C[CH2:1]COC.[OH-:2]
product: [CH-]=C=[CH:1]COC.[OH2:2]
bonds: broken C1–H3; formed H3–O2
barrier: 37 ± 1 kJ/mol
reaction energy: -22 ± 1 kJ/mol

reactant: C#[C:1]CCOC.[OH-:2]
product: [CH-]=[C:1](CCOC)[OH:2]
bonds: formed C1–O2
barrier: 59 ± 1 kJ/mol
reaction energy: -15 ± 1 kJ/mol

reactant: COCCC#[CH:1].[OH-:2]
product: COCC/[C-]=[CH:1]\[OH:2]
bonds: formed C1–O2
barrier: 73 ± 1 kJ/mol
reaction energy: -16 ± 1 kJ/mol

reactant: C#CC[CH2:1][O:2]C.[OH-:3]
product: C#CC[CH2:1][OH:3].C[O-:2]
bonds: broken C1–O2; formed C1–O3
barrier: 129 ± 1 kJ/mol
reaction energy: 2 ± 1 kJ/mol

reactant: [Cl-:3].c1cc(C[O:2][CH3:1])ccn1
product: [CH3:1][Cl:3].c1cc(C[O-:2])ccn1
bonds: broken C1–O2; formed C1–Cl3
barrier: 149 ± 3 kJ/mol
reaction energy: 127 ± 3 kJ/mol

reactant: C[O:2][CH2:1]c1ccncc1.[Cl-:3]
product: C[O-:2].c1cc([CH2:1][Cl:3])ccn1
bonds: broken C1–O2; formed C1–Cl3
barrier: 177 ± 3 kJ/mol
reaction energy: 153 ± 3 kJ/mol

reactant: CO[CH2:1][c:2]1ccncc1.[Cl-:3]
product: CO[CH2:1][Cl:3].c1c[c-:2]ccn1
bonds: broken C1–C2; formed C1–Cl3
barrier: 408 ± 3 kJ/mol
reaction energy: 267 ± 3 kJ/mol

reactant: COCc1cc[n:1][cH:2][cH:3]1.[Cl-]
product: COCC1=CC=[N:1][C:3]1=[CH2:2].[Cl-]
bonds: broken N1–C2, C3–H4; formed N1–C3, C2–H4
barrier: 515 ± 9 kJ/mol
reaction energy: 80 ± 3 kJ/mol

reactant: CO[CH2:1][S:2](C)=O.[O-]N=[O:3]
product: CO[CH2:1][O:3]N=O.C[S:2][O-]
bonds: broken C1–S2; formed C1–O3
barrier: 148 ± 3 kJ/mol
reaction energy: 92 ± 3 kJ/mol

reactant: COC[S:1](=O)[CH3:2].[O-]N=[O:3]
product: COC[S:1][O-].O=N[O:3][CH3:2]
bonds: broken S1–C2; formed C2–O3
barrier: 246 ± 3 kJ/mol
reaction energy: 73 ± 3 kJ/mol

reactant: CS(=O)[CH2:1][O:2][CH3:3].[O-]N=[O:4]
product: CS(=O)[CH:1]=[O:2].O=N[OH:4].[CH3-:3]
bonds: broken C1–H5, O2–C3; formed H5–O4
barrier: 302 ± 9 kJ/mol
reaction energy: 296 ± 9 kJ/mol

reactant: CS(=O)[CH2:1][O:2][CH3:3].[O-]N=[O:4]
product: CS([O-])=[CH2:1].O=N[OH:4].[O:2]=[CH2:3]
bonds: broken C1–O2, C3–H5; formed H5–O4
barrier: 304 ± 3 kJ/mol
reaction energy: 137 ± 3 kJ/mol

reactant: C[O:2][CH2:1]c1cccs1.O=[N+:3]=O
product: C1=CC(=[CH2:1])[S+]=C1.C[O:2][N+:3](=O)[O-]
bonds: broken C1–O2; formed O2–N3
barrier: 18 ± 3 kJ/mol
reaction energy: -39 ± 3 kJ/mol

reactant: C[O:1]CC(F)F.[O+]#C[CH3:2]
product: C[OH+:1]CC(F)F.O=C=[CH2:2]
bonds: broken C2–H3; formed O1–H3
barrier: 232 ± 3 kJ/mol
reaction energy: 69 ± 3 kJ/mol

reactant: C[O:1]CC(F)F.[CH3:2][C:3]#[O+:4]
product: C[O+:1](CC(F)F)[C:3](=[CH2:2])[OH:4]
bonds: broken C2–H5; formed O1–C3, O4–H5
barrier: 358 ± 3 kJ/mol
reaction energy: 80 ± 3 kJ/mol

reactant: O=C(O)C[O:2][CH3:1].[Br-:3]
product: O=C(O)C[O-:2].[CH3:1][Br:3]
bonds: broken C1–O2; formed C1–Br3
barrier: 174 ± 2 kJ/mol
reaction energy: 167 ± 2 kJ/mol

reactant: O=C(O)[CH2:3][O:2][CH3:1].[Br-]
product: O=C(O)[CH3:3].[Br-].[CH2:1]=[O:2]
bonds: broken C1–H4, O2–C3; formed C3–H4
barrier: 335 ± 9 kJ/mol
reaction energy: 16 ± 2 kJ/mol

reactant: FC(F)(F)C[O:1][CH3:2].O=[N+:4]=[O:3]
product: O=[N+:4]([O:1]CC(F)(F)F)[O:3][CH3:2]
bonds: broken O1–C2; formed O1–N4, C2–O3
barrier: 205 ± 3 kJ/mol
reaction energy: 21 ± 3 kJ/mol

reactant: C[O:2][CH2:1][C:3](F)(F)[F:4].O=[N+:5]=[O:6]
product: C[O:2][N+:5](=O)[O:6][C:3](F)(F)[CH2:1][F:4]
bonds: broken C1–O2, C3–F4; formed C1–F4, O2–N5, C3–O6
barrier: 249 ± 3 kJ/mol
reaction energy: 71 ± 3 kJ/mol

reactant: COCc1ccc(Cl)c[cH:1]1.C[O-:2]
product: COCc1ccc(Cl)c[c-:1]1.C[OH:2]
bonds: broken C1–H3; formed H3–O2
barrier: 29 ± 4 kJ/mol
reaction energy: 27 ± 4 kJ/mol

reactant: CO[CH2:1]c1ccc(Cl)cc1.C[O-:2]
product: CO[CH-:1]c1ccc(Cl)cc1.C[OH:2]
bonds: broken C1–H3; formed H3–O2
barrier: 33 ± 4 kJ/mol
reaction energy: 15 ± 4 kJ/mol

reactant: COCc1ccc(Cl)[cH:1]c1.C[O-:2]
product: COCc1ccc(Cl)[c-:1]c1.C[OH:2]
bonds: broken C1–H3; formed H3–O2
barrier: 38 ± 4 kJ/mol
reaction energy: 28 ± 4 kJ/mol

reactant: C[O-:4].Clc1ccc([CH2:3][O:2][CH3:1])cc1
product: C[OH:4].Clc1ccc([CH2-:3])cc1.[CH2:1]=[O:2]
bonds: broken C1–H5, O2–C3; formed H5–O4
barrier: 178 ± 4 kJ/mol
reaction energy: 0 ± 4 kJ/mol

reactant: CO[CH2:1][c:2]1ccc(Cl)cc1.C[O-:3]
product: CO[CH2:1][O:3]C.Clc1cc[c-:2]cc1
bonds: broken C1–C2; formed C1–O3
barrier: 237 ± 4 kJ/mol
reaction energy: 105 ± 4 kJ/mol

reactant: C[O-:3].Clc1ccc(C[O:2][CH3:1])cc1
product: C[O:3][CH3:1].Clc1ccc(C[O-:2])cc1
bonds: broken C1–O2; formed C1–O3
barrier: 265 ± 4 kJ/mol
reaction energy: -26 ± 4 kJ/mol

reactant: CC(=O)[O-:2].COC[SH:1]
product: CC(=O)[OH:2].COC[S-:1]
bonds: broken S1–H3; formed H3–O2
barrier: 7 ± 2 kJ/mol
reaction energy: 1 ± 2 kJ/mol

reactant: CC(=O)[O-:5].[CH2:1]([O:2][CH3:3])[SH:4]
product: CC(=O)[O:5][CH3:3].[CH2:1]=[O:2].[SH-:4]
bonds: broken C1–S4, O2–C3; formed C3–O5
barrier: 150 ± 2 kJ/mol
reaction energy: 66 ± 2 kJ/mol

reactant: COC[SH:1].N#[C-:2]
product: COC[S-:1].N#[CH:2]
bonds: broken S1–H3; formed H3–C2
barrier: 21 ± 2 kJ/mol
reaction energy: -7 ± 2 kJ/mol

reactant: CO[CH2:1][SH:2].N#[C-:3]
product: CO[CH2:1][C:3]#N.[SH-:2]
bonds: broken C1–S2; formed C1–C3
barrier: 131 ± 2 kJ/mol
reaction energy: -26 ± 2 kJ/mol

reactant: N#[C-:5].[CH3:1][O:2][CH2:3][SH:4]
product: N#[C:5][CH3:1].[O:2]=[CH2:3].[SH-:4]
bonds: broken C1–O2, C3–S4; formed C1–C5
barrier: 145 ± 2 kJ/mol
reaction energy: -48 ± 2 kJ/mol

reactant: [C-]#[N:5].[CH3:1][O:2][CH2:3][SH:4]
product: [C-]#[N+:5][CH3:1].[O:2]=[CH2:3].[SH-:4]
bonds: broken C1–O2, C3–S4; formed C1–N5
barrier: 339 ± 2 kJ/mol
reaction energy: 56 ± 2 kJ/mol

reactant: Nc1ccc(C[O:1][CH3:2])cc1.[Br-:3]
product: Nc1ccc(C[O-:1])cc1.[CH3:2][Br:3]
bonds: broken O1–C2; formed C2–Br3
barrier: 342 ± 3 kJ/mol
reaction energy: 188 ± 3 kJ/mol

reactant: Fc1ccc(C[O:2][CH3:1])cc1.[Cl-:3]
product: Fc1ccc(C[O-:2])cc1.[CH3:1][Cl:3]
bonds: broken C1–O2; formed C1–Cl3
barrier: 154 ± 3 kJ/mol
reaction energy: 133 ± 3 kJ/mol

reactant: C[O:1][CH2:2]c1ccc(F)cc1.[Cl-:3]
product: C[O-:1].Fc1ccc([CH2:2][Cl:3])cc1
bonds: broken O1–C2; formed C2–Cl3
barrier: 184 ± 3 kJ/mol
reaction energy: 151 ± 3 kJ/mol